Computed reactant, transition state and product (electronic energies, gas phase; machine-learned potential, ±0.5 kcal/mol)

C=CCOC(O)F → C=CCOC=O.F (loss of hydrogen fluoride)

Start (Å)
C 0.951 0.817 2.395
C 0.886 0.135 1.254
C -0.336 0.084 0.402
O -0.007 0.571 -0.914
C -0.311 -0.257 -1.934
O -1.649 -0.597 -1.908
F 0.421 -1.437 -1.851
H 1.841 0.811 3.006
H 0.107 1.395 2.749
H 1.737 -0.432 0.899
H -0.715 -0.933 0.328
H -1.122 0.720 0.806
H -0.008 0.227 -2.859
H -1.798 -1.277 -2.569

Saddle point (Å), 31.5 kcal/mol above the start
C 0.928 0.799 2.411
C 0.842 0.061 1.308
C -0.350 0.075 0.421
O 0.096 0.554 -0.887
C -0.482 0.071 -1.930
O -1.633 -0.513 -1.874
F 0.146 -1.704 -2.377
H 1.793 0.746 3.056
H 0.130 1.471 2.700
H 1.644 -0.607 1.019
H -0.775 -0.914 0.283
H -1.116 0.760 0.774
H -0.069 0.450 -2.856
H -1.160 -1.421 -2.246

Product (Å), -10.7 kcal/mol from the start
C 0.800 1.273 2.530
C 1.101 0.414 1.559
C 0.090 -0.109 0.604
O 0.561 0.187 -0.736
C -0.170 -0.313 -1.712
O -1.175 -0.968 -1.560
F -2.131 -1.622 -3.918
H 1.545 1.606 3.236
H -0.204 1.659 2.643
H 2.110 0.036 1.449
H -0.029 -1.189 0.683
H -0.884 0.357 0.746
H 0.254 -0.058 -2.685
H -1.874 -1.447 -3.036

Changing bonds at start, saddle and product (Å; atoms numbered as listed): C5–F7 1.39, 1.93, 3.23; O6–H14 0.96, 1.09, 1.70; F7–H14 2.34, 1.34, 0.94